Calculated reaction energies (electronic energies, gas phase; reactants and products apart; ±3 kJ/mol)

Start: C=C(N)NO.CC(=N)C(=N)O
  C/C(N)=N/O.CC(=N)C(N)=O   energy change -130 kJ/mol